Calculated barriers (electronic energies, gas phase; relative to separate molecules; closed-shell steps only; from a machine-learned potential)

reaction, barrier (kcal/mol)
CSCCCOCS>>C=S.CSCCCO  40.9 ± 0.6
CSCCCOCS>>C=CCOCS.CS  74.2 ± 0.6
CSC(=O)C=O.NCC1=C(O)C1>>CS[C@@](O)(C=O)[C@@]1(CN)CC1=O  15.5 ± 0.8
O=C/C=N/O>>O=C/C=[NH+]/[O-]  57.7 ± 0.3
O=C/C=N/O>>N#CC=O.O  67.2 ± 0.4
O=C/C=N/O>>[C-]#[O+].[CH]NO  70.5 ± 0.5
C#CC/N=N\C.O=CON=S>>C/N=N\C=C=CSNOC=O  6.5 ± 0.8
C#CC/N=N\C.O=CON=S>>C#CCN(N=C)SNOC=O  15.6 ± 0.8
C#CP1CCC1.C[SiH](C)N1N(O)N1F>>C=C=[P+]1CCC1.C[SiH](C)/N=N/F.[N-]=O  43.7 ± 1.1
COO/C(Cl)=C\S>>C[O-].O=C(Cl)C=[SH+]  3.5 ± 0.5